Calculated reaction energies (electronic energies, gas phase; reactants and products apart; machine-learned potential, ±0.7 kcal/mol)

reactant: O[C:1](CCCBr)=[O:2].O[NH2:3]
product: O[C:1](CCCBr)([OH:2])[NH:3]O
bonds: broken N3-H4; formed C1-N3, O2-H4
reaction energy: -0.5 kcal/mol

reactant: O=[C:2](O)[CH2:1]CCBr.O[NH2:3]
product: BrCC[CH3:1].O=[C:2](O)[NH:3]O
bonds: broken C1-C2, N3-H4; formed C1-H4, C2-N3
reaction energy: -2.1 kcal/mol


reactant: BrCC[CH:1]=[O:2].CC(C=[CH2:4])=[CH2:3]
product: CC1=C[CH2:4][O:2][CH:1](CCBr)[CH2:3]1
bonds: formed C1-C3, O2-C4
reaction energy: -27.7 kcal/mol

reactant: BrCC[CH:1]=[O:2].CC(C=[CH2:4])=[CH2:3]
product: CC1=C[CH2:4][CH:1](CCBr)[O:2][CH2:3]1
bonds: formed C1-C4, O2-C3
reaction energy: -27.6 kcal/mol

reactant: BrCC[CH:1]=[O:2].C=CC(=[CH2:3])[CH3:4]
product: C=CC([CH2:3][O:2][CH2:1]CCBr)=[CH2:4]
bonds: broken C4-H5; formed C1-H5, O2-C3
reaction energy: -3.4 kcal/mol

reactant: CC(C=[CH2:3])=[CH2:2].O=CC[CH2:1]Br
product: C/C(=C/[CH3:3])[CH2:2][CH:1](Br)CC=O
bonds: broken C1-H4; formed C1-C2, H4-C3
reaction energy: -23.8 kcal/mol

reactant: C=C(C)[CH:2]=[CH2:3].O=CC[CH2:1]Br
product: C=C(C)[CH2:2][CH2:3][CH:1](Br)CC=O
bonds: broken C1-H4; formed C1-C3, H4-C2
reaction energy: -22.7 kcal/mol


reactant: C=C[C:3](C)=[CH2:2].C[C@@H:1](Br)[C@@H]1CO1
product: C=C[C:3](C)([C@:1](C)(Br)[C@@H]1CO1)[CH3:2]
bonds: broken C1-H4; formed C1-C3, H4-C2
reaction energy: -16.4 kcal/mol

reactant: C=C[C:4](C)=[CH2:3].C[C@@H](Br)[C@@H:1]1C[O:2]1
product: C=C[C@@:4]1(C)[C@H:1]([C@@H](C)Br)C[O:2][CH2:3]1
bonds: broken C1-O2; formed C1-C4, O2-C3
reaction energy: -38.6 kcal/mol